Isomers by computed energy, eV (gas phase, no zero-point energy; best shapes found; ±0.02 eV)

C/C(=C/Cl)C(Cl)Cl  0.00
C=C(Cl)C(Cl)CCl  0.01
CC1(Cl)[C@@H](Cl)[C@@H]1Cl  0.42

N#CCCC(=O)CCO  0.00
C=C=NOC1CCOC1  3.31
C=C=NOC(=C)CCO  3.55

C=C(C)C(=C=C=O)C(C)=O  0.00
C=C(C#CC=O)CC(C)=O  0.18
CC(=O)CC(C)=C=C=C=O  0.26
C=C(O)CC(=C)C#CC=O  0.64
C=C1CC(C)(O)C1=C=C=O  0.70
C#CCC(C)(O)C#CC=O  1.40
CC1(O)CC2=C1C#COC2  3.52

CCOC=C=C(O)F  0.00
CCOC(F)=C=CO  0.11
CCOC(O)C#CF  0.85